Easiest reactions found, calculated (gas phase, no zero-point energy; reactants and products apart; closed-shell steps only)

**NC(O)=C=CO.NC1=NCC1Cl**
1. N[C@]12/C(=C\O)[C@](N)(O)N1C[C@@H]2Cl; activation energy 69 ± 4 kJ/mol   reaction energy -110 ± 4 kJ/mol
2. N[C@@](O)(/C=C\O)[C@@]1(N)N=C[C@H]1Cl; activation energy 144 ± 4 kJ/mol   reaction energy -129 ± 4 kJ/mol


**CPC1=CCO1.NC1OC(=O)P1**
1. CP[C@]1(OC2=P[C@@H](N)O2)CCO1; activation energy 120 ± 4 kJ/mol   reaction energy -37 ± 4 kJ/mol
2. C/P=C1\OC[C@H]1O[C@@H]1O[C@@H](N)P1; activation energy 197 ± 4 kJ/mol   reaction energy 18 ± 4 kJ/mol


**N[C@H]1O[C@@H]1C1=CCO1**
1. N=CC(O)C1=CCO1; activation energy 138 ± 2 kJ/mol   reaction energy -53 ± 2 kJ/mol
2. N=CO/C=C1\CCO1; activation energy 238 ± 9 kJ/mol   reaction energy -68 ± 2 kJ/mol
3. NC(=O)/C=C1\CCO1; activation energy 255 ± 2 kJ/mol   reaction energy -216 ± 2 kJ/mol


**CC1=C(C)[Si@H](C)C[C@@H]1C**
1. C[C@H]1[Si@H](C)C[C@@H]2C[C@@]21C; activation energy 339 ± 3 kJ/mol   reaction energy 49 ± 3 kJ/mol
2. C.CC1=C(C)C(C)C=[SiH]1; activation energy 395 ± 3 kJ/mol   reaction energy 211 ± 3 kJ/mol
3. C/[SiH]=C(\C)C(C)=C(C)C; activation energy 421 ± 3 kJ/mol   reaction energy 190 ± 3 kJ/mol
4. C=C/C(C)=C(/C)[SiH](C)C; activation energy 450 ± 3 kJ/mol   reaction energy 67 ± 3 kJ/mol
5. C/C=C(\C)C(C)=[Si](C)C; activation energy 467 ± 9 kJ/mol   reaction energy 147 ± 3 kJ/mol